[1,5] shift of a group: 10 computed examples (gas phase, no zero-point energy; closed-shell steps only)

(reaction energy, barrier; kcal/mol)
CO/C(=C\F)NC1=CN1>>COC1=[NH+]C([NH-])=CC1F  -59.0 ± 0.7  11.3 ± 2.1
C[C@@H](N)[C@@H]1OC(O)=CC1=O>>C[C@@H](N)[C@H]1O/C1=C/C(=O)O  22.3 ± 0.7  45.4 ± 0.7
CC1=NC(=S)SC1>>C=C(C)N=C1SS1  31.0 ± 0.5  46.7 ± 0.5
COC1=C(Cl)C=C(C)CN1C>>COC1=NCC(C)(C)C=C1Cl  -18.1 ± 0.8  52.5 ± 0.8
CC(O)=C=C=C(O)CS>>C=C(O)C#CC(C)(O)S  -4.0 ± 0.6  53.3 ± 2.1
CC1=C(C)N=C(Cl)OC(Cl)C1>>C/C(=N/C(=O)Cl)[C@@]1(C)C[C@H]1Cl  1.6 ± 0.8  56.8 ± 2.1
CCO/C(=C\C#N)NC>>CCN=C=CC(=O)NC  -0.2 ± 0.6  62.6 ± 0.6
CC1C=NC(Cl)=NC1=O>>Cn1c(Cl)nccc1=O  -19.3 ± 0.6  63.6 ± 0.6
C=C/C(CO)=C(/F)CO>>C=C(F)/C(=C\CO)CO  1.5 ± 0.6  70.1 ± 0.6
OC1=C=CC=C(Cl)C1>>OC1(Cl)C=CC#CC1  18.9 ± 0.6  80.3 ± 0.6